Calculated relative energies of isomers, kJ/mol (gas phase, electronic energies; best shapes found; machine-learned potential)

isomer,energy
S/C=C1\O[SiH2]C2=CC21,0
S/C=C1/O[SiH2]C2=CC21,5 ± 2
O/C(C=S)=C\C=C=[SiH2],89 ± 2
O/C(C=S)=C/C=C=[SiH2],101 ± 2
O=C(C=S)C1C=C1[SiH3],107 ± 2
O=C1C[SH+][SiH-]C2=CC12,115 ± 2
OC(=C=S)C1C=C1[SiH3],184 ± 2
[SiH3][C@]12OC3=CS[C@H]1[C@@H]32,325 ± 9

---

isomer,energy
COC(=O)/C=C/CC#N,0
COC(=O)C1=CC[C]N1,146 ± 3
COC(=O)/C=C/C1C=N1,173 ± 3
COC(O)=C=CCC#N,183 ± 3

---

isomer,energy
C=CC(=O)OCON=O,0
C=CC(=O)OC[N+](=O)[O-],7 ± 3
O=C1OCN2OCC1O2,24 ± 3
C=CC(=O)O/C=[N+](\[O-])O,78 ± 3
C=CC1(O)OC=[N+]([O-])O1,117 ± 3
O=[N+]1COC([O-])=CCO1,243 ± 9

---

isomer,energy
C=C/C=C(\Cl)C(C)N,0
C[C@H](N)[C@]1(Cl)C=CC1,42 ± 2
C/C=C/[C@]1(Cl)C[C@H]1N,56 ± 2
C=CC[C@]1(Cl)N[C@@H]1C,62 ± 2

---

isomer,energy
CC(Br)CCC=O,0
CCC(C)(Br)C=O,3 ± 2
C[C@]1(Br)CC[C@H]1O,45 ± 2

---

isomer,energy
C[C@]12NC[C@](N)(CC1=O)N2,0
CC1=NCC(N)(N)CC1=O,1 ± 3
C=C1NCC(N)(N)CC1=O,24 ± 3
CC1=NCC(N)(N)C=C1O,37 ± 3
CC1=C(O)CC(N)(N)C=N1,44 ± 3
C=C(O)/C(C)=N\CC(=N)N,61 ± 3